Calculated reactions, lowest barriers found (electronic energies, gas phase; products apart; closed-shell steps only)

{"reactant": "CCC(=N)[SiH3]", "reactions_kcal_mol": [{"product": "CCC(N)=[SiH2]", "barrier": 52, "reaction_energy": 19, "error": 1, "type": "[1,3] hydrogen shift"}, {"product": "C/C=C(/N)[SiH3]", "barrier": 66, "reaction_energy": 0, "error": 1, "type": "[1,3] hydrogen shift"}, {"product": "NC1([SiH3])CC1", "barrier": 69, "reaction_energy": 10, "error": 2}, {"product": "CCC1=N[SiH2]1.[H][H]", "barrier": 81, "reaction_energy": 34, "error": 1, "type": "loss of hydrogen"}, {"product": "N=C1CC[SiH2]1.[H][H]", "barrier": 85, "reaction_energy": 31, "error": 1, "type": "loss of hydrogen"}, {"product": "CC.N#C[SiH3]", "barrier": 106, "reaction_energy": -4, "error": 2, "type": "loss of ethane"}]}
{"reactant": "C/C=C(\\C)C(O)CO", "reactions_kcal_mol": [{"product": "CC[C@@]1(C)OC[C@H]1O", "barrier": 70, "reaction_energy": 7, "error": 1}, {"product": "C/C=C(C)/C=C/O.O", "barrier": 77, "reaction_energy": 7, "error": 1, "type": "loss of water"}, {"product": "C/C=C\\C.O=CCO", "barrier": 86, "reaction_energy": 16, "error": 1}, {"product": "C=C/C(C)=C\\CO.O", "barrier": 87, "reaction_energy": 13, "error": 1, "type": "loss of water"}]}
{"reactant": "CS[C@@](N)(CBr)[C@@H]1CC1=S", "reactions_kcal_mol": [{"product": "CSC[C@@](N)(Br)[C@@H]1CC1=S", "barrier": 31, "reaction_energy": -4, "error": 1}, {"product": "CSC(=N)CBr.SC1=CC1", "barrier": 47, "reaction_energy": 33, "error": 1}, {"product": "CS/C(N)=C\\Br.SC1=CC1", "barrier": 56, "reaction_energy": 41, "error": 1}, {"product": "C=C(C=S)C(N)(CBr)SC", "barrier": 62, "reaction_energy": -16, "error": 1}, {"product": "NC1(CBr)CCC(=S)CS1", "barrier": 65, "reaction_energy": -41, "error": 1}, {"product": "CSC(N)(/C=C/C=S)CBr", "barrier": 66, "reaction_energy": -20, "error": 2}]}
{"reactant": "C=CC(=O)C(N)(CC)CF", "reactions_kcal_mol": [{"product": "CC=C=O.CCC(=N)CF", "barrier": 64, "reaction_energy": 23, "error": 1}, {"product": "C/C=C(\\N)CF.CC=C=O", "barrier": 66, "reaction_energy": 23, "error": 1}, {"product": "C=C=C(O)C(N)(CC)CF", "barrier": 75, "reaction_energy": 26, "error": 1, "type": "[1,3] hydrogen shift"}, {"product": "C/C=C(/N)CF.C=CC=O", "barrier": 79, "reaction_energy": 25, "error": 1}, {"product": "C=CC(=O)C(=N)CF.CC", "barrier": 105, "reaction_energy": 18, "error": 1, "type": "loss of ethane"}]}
{"reactant": "CC1=C(Br)CN(O)OC1", "reactions_kcal_mol": [{"product": "C/C(CO)=C(\\Br)CN=O", "barrier": 46, "reaction_energy": -6, "error": 1}, {"product": "C/C(CO)=C(Br)/C=N/O", "barrier": 50, "reaction_energy": -23, "error": 2}, {"product": "C[C@@]12CON(C[C@H]1Br)O2", "barrier": 74, "reaction_energy": -8, "error": 1}]}
{"reactant": "CCOOC(=O)C#N", "reactions_kcal_mol": [{"product": "CC=O.N#CC(=O)O", "barrier": 34, "reaction_energy": -55, "error": 1, "type": "loss of acetaldehyde"}, {"product": "COCOC(=O)C#N", "barrier": 48, "reaction_energy": -52, "error": 1}, {"product": "C1CO1.N#CC(=O)O", "barrier": 50, "reaction_energy": -29, "error": 1}, {"product": "N#CC1(O)CCOO1", "barrier": 88, "reaction_energy": -1, "error": 1}]}